Lowest calculated barriers found (electronic energies, gas phase; products apart; from a machine-learned potential, ±0.8 kcal/mol)

{
 "reactant": "C=C(C)/N=C1\\CC(=O)C(=O)O1",
 "reactions_kcal_mol": [
  {
   "product": "CC1=NC2(CC(=O)C(=O)O2)C1",
   "barrier": 39.9,
   "reaction_energy": 3.4,
   "type": "ring closure (ring of 4)"
  },
  {
   "product": "CC(C)=NC1=CC(=O)C(=O)O1",
   "barrier": 47.2,
   "reaction_energy": -6.0,
   "type": "[1,5] hydrogen shift"
  },
  {
   "product": "CC1=NC(=O)CC(=O)C(=O)C1",
   "barrier": 63.4,
   "reaction_energy": -5.4,
   "type": "[1,5] shift of a group"
  },
  {
   "product": "CC1CN1C1=CC(=O)C(=O)O1",
   "barrier": 68.2,
   "reaction_energy": 12.3
  },
  {
   "product": "C=C(C)/N=C1\\C=C(O)C(=O)O1",
   "barrier": 73.2,
   "reaction_energy": -6.2,
   "type": "[1,3] hydrogen shift"
  },
  {
   "product": "C.C=C=NC1=CC(=O)C(=O)O1",
   "barrier": 83.0,
   "reaction_energy": 29.8,
   "type": "loss of methane"
  },
  {
   "product": "CC1=NC(=O)C(=O)CC1.[C-]#[O+]",
   "barrier": 85.9,
   "reaction_energy": -3.1,
   "type": "loss of carbon monoxide"
  }
 ]
}